Calculated barriers (electronic energies, gas phase; closed-shell steps only)

Reactant: CNC(C)(N)NC(C)C
Product: C/N=C(/C)NC(C)C.N
Barrier: 202 ± 3 kJ/mol

Reactant: CNC(C)(N)NC(C)C
Product: C/C(N)=N\C(C)C.CN
Barrier: 220 ± 3 kJ/mol

Reactant: CNC(C)(N)NC(C)C
Product: CC(C)N.CNC(C)=N
Barrier: 220 ± 3 kJ/mol

Reactant: CNC(C)(N)NC(C)C
Product: C/N=C(\C)N.CC(C)N
Barrier: 232 ± 3 kJ/mol

Reactant: CNC(C)(N)NC(C)C
Product: C.C/C=N/C(C)(N)NC
Barrier: 370 ± 9 kJ/mol

Reactant: CN=C=C=CC1(O)CCC1
Product: C=N[C]/C=C/C1(O)CCC1
Barrier: 235 ± 3 kJ/mol

Reactant: CN=C=C=CC1(O)CCC1
Product: CN[C]C1=C[C@]2(O)CC[C@H]12
Barrier: 291 ± 3 kJ/mol

Reactant: CN=C=C=CC1(O)CCC1
Product: C=C.C=C(O)C=C=C=NC
Barrier: 304 ± 9 kJ/mol

Reactant: CN=C=C=CC1(O)CCC1
Product: CCCC(=O)C=C=C=NC
Barrier: 322 ± 3 kJ/mol